Computed barriers and reaction energies (electronic energies, gas phase; relative to separate molecules; closed-shell steps only; from a machine-learned potential, ±3 kJ/mol)

CCP[N:2]=[CH2:1].Cl[C@@H:3]1[C@H](Br)[C@@H]1Br>>CCP[NH:2][CH2:1][C@@:3]1(Cl)[C@H](Br)[C@@H]1Br
broken C3–H4; formed C1–C3, N2–H4
activation energy 246 kJ/mol   reaction energy -109 kJ/mol

CCP[N:2]=[CH2:1].Cl[C@H]1[C@@H](Br)[C@H:3]1Br>>CCP[NH:2][CH2:1][C@@:3]1(Br)[C@H](Br)[C@@H]1Cl
broken C3–H4; formed C1–C3, N2–H4
activation energy 268 kJ/mol   reaction energy -113 kJ/mol

C/[CH:3]=N/[CH:4](O)Cl.C1NNS[C:2]1=[O:1]>>C[C@H:3](/N=[C:4](/O)Cl)[O:1][C@@H:2]1CNNS1
broken C4–H5; formed O1–C3, C2–H5
activation energy 191 kJ/mol   reaction energy -37 kJ/mol